Computed reactions, easiest found (gas phase, electronic energies; reactants and products apart; closed-shell steps only)

C=CN(CN)C(C)(C)OC

| product | barrier (eV) | reaction energy (eV) |
|---|---|---|
| C/C=N/C(C)(C)OC.C=N | 2.00 ± 0.03 | 0.61 ± 0.03 |
| C/C=N\CN.C=C(C)OC | 2.52 ± 0.03 | 0.71 ± 0.03 |
| C/C=N\C(C)(C)OC.C=N | 2.59 ± 0.03 | 0.82 ± 0.03 |
| C/C=N/CN.C=C(C)OC | 2.67 ± 0.03 | 0.64 ± 0.03 |
| C=CNC(C)(C)OC.C=N | 2.79 ± 0.03 | 0.82 ± 0.03 |
| COC(C)(C)N1CCNC1 | 4.81 ± 0.03 | -0.21 ± 0.03 |


C#CN(C)N=C.CS/C=N/CN

| product | barrier (eV) | reaction energy (eV) |
|---|---|---|
| C=NN(C)C(=C)C(/N=C/N)SC | 1.50 ± 0.04 | -2.10 ± 0.04 |
| C#CN(C)N(C)C(/N=C/N)SC | 1.93 ± 0.04 | -0.88 ± 0.04 |


C/N=C/CN=O.C=C(S)SNC

| product | barrier (eV) | reaction energy (eV) |
|---|---|---|
| CNSC(=S)CC(CN=O)NC | 0.44 ± 0.04 | -1.28 ± 0.04 |
| C=N[C@@H](CN=O)[C@@](C)(S)SNC | 1.55 ± 0.04 | -0.92 ± 0.04 |
| C=N[C@@H](CN=O)[C@](C)(S)SNC | 1.60 ± 0.04 | -0.91 ± 0.04 |
| C/C=N/C.C=C(S)SN(C)N=O | 2.39 ± 0.04 | -0.41 ± 0.04 |


C/N=C1N=CC/1=N\F.CN1ON=C1F

| product | barrier (eV) | reaction energy (eV) |
|---|---|---|
| C=N[C@@]1(N2ON(C)[C@H]2F)N=C/C1=N\F | 1.84 ± 0.04 | -0.36 ± 0.04 |


CC(N)SC(=O)CSCS

| product | barrier (eV) | reaction energy (eV) |
|---|---|---|
| CC=N.OC(=S)CSCS | 1.08 ± 0.03 | 1.15 ± 0.03 |
| CC(N)S.O=C1CSCS1 | 1.73 ± 0.03 | 0.30 ± 0.03 |
| C=S.CC(N)SC(=O)CS | 2.00 ± 0.03 | 1.23 ± 0.03 |
| C=C(O)SC(C)N.S=CS | 2.29 ± 0.03 | 1.55 ± 0.03 |
| CC(N)S/C(O)=C\SCS | 2.98 ± 0.03 | 0.63 ± 0.03 |


C=C=C(N)C[SiH2]C

| product | barrier (eV) | reaction energy (eV) |
|---|---|---|
| C=C(N)C(=C)[SiH2]C | 1.63 ± 0.02 | -0.67 ± 0.02 |
| C#CC(=C)N.C[SiH3] | 2.82 ± 0.02 | 1.33 ± 0.02 |


NSSCNO

| product | barrier (eV) | reaction energy (eV) |
|---|---|---|
| NSSNCO | 2.43 ± 0.02 | -1.29 ± 0.02 |
| N=CSSN.O | 2.44 ± 0.02 | -1.22 ± 0.02 |


C=CCN1C(=O)CC1C

| product | barrier (eV) | reaction energy (eV) |
|---|---|---|
| C=CC.C=CCN=C=O | 2.31 ± 0.03 | 0.76 ± 0.03 |
| C=CCOC1=NC(C)C1 | 2.51 ± 0.03 | 1.00 ± 0.03 |
| C=CCNC(C)C=C=O | 3.55 ± 0.03 | 0.97 ± 0.03 |
| C[C@@H]1CC2=NC[C@H](C1)O2 | 4.17 ± 0.03 | 0.62 ± 0.03 |
| C=CC/N=C(\C)CC=O | 4.45 ± 0.03 | 0.65 ± 0.03 |